Loss of ethanol, calculated (electronic energies, gas phase; products apart; closed-shell steps only; from a machine-learned potential, ±2 kJ/mol)

reaction energy, barrier in kJ/mol
- CCONC1(Cl)CC1=O → CCO.N=C(Cl)C=C=O: -215, 169
- CCOC(C)(N)C=S → CC(N)=C=S.CCO: 99, 260
- CCOCC(=C=N)N(C)N → C=C(C#N)N(C)N.CCO: -68, 183
- CCOC(C)(N)C=S → CC(=N)C=S.CCO: 54, 222
- C=C(OCC)OC(O)OC → C#COC(O)OC.CCO: 193, 358